Calculated reactions, lowest barriers found (electronic energies, gas phase; products apart; machine-learned potential)

C=C1CC(SC)C(=O)S1

| product | reaction energy (kJ/mol) | barrier (kJ/mol) |
|---|---|---|
| C=C1CC=C(O)S1.C=S | 197 ± 3 | 221 ± 3 |
| C=C(S)CC(=C=O)SC | 121 ± 3 | 280 ± 3 |
| C=C1CC(SC)=C(O)S1 | 61 ± 3 | 322 ± 3 |
| C=C=CC(SC)C(O)=S | 161 ± 3 | 433 ± 9 |

CO/C(C)=C/C(C)(C)CO

| product | reaction energy (kJ/mol) | barrier (kJ/mol) |
|---|---|---|
| C=O.COC(C)C=C(C)C | 85 ± 2 | 218 ± 2 |
| C=O.CO/C(C)=C/C(C)C | 76 ± 2 | 385 ± 2 |
| CCC(C)(O)/C=C(\C)OC | -17 ± 2 | 400 ± 2 |
| C=C(C)CO.C=C(C)OC | 86 ± 2 | 458 ± 2 |

C[C@@]12SC1=NN[C@@H]2F

| product | reaction energy (kJ/mol) | barrier (kJ/mol) |
|---|---|---|
| CC1=C([S-])N=[NH+]C1F | -25 ± 9 | 36 ± 9 |
| CC1=[S+][C-]=NNC1F | 39 ± 2 | 76 ± 2 |
| CC12C=NN=C1S2.F | 54 ± 2 | 192 ± 2 |

CC1C=C(Br)SC(=O)N1C

| product | reaction energy (kJ/mol) | barrier (kJ/mol) |
|---|---|---|
| C/C=C/C(=S)Br.CN=C=O | 102 ± 3 | 203 ± 3 |
| C=C/C=C(/Br)S/C(O)=N/C | 139 ± 3 | 308 ± 3 |
| C/C(=C/C(=S)Br)N(C)C=O | 65 ± 3 | 315 ± 3 |
| C[C@@H](N=C=O)[C@@H](C)C(=S)Br | 9 ± 3 | 369 ± 3 |